Easiest reactions found, calculated (gas phase, electronic energies; products apart; closed-shell steps only; machine-learned potential)

Reactions of COP(=O)(CS(C)=O)OC
→ COP([O-])(=C[S+](C)O)OC: activation energy 192 ± 3 kJ/mol   reaction energy +66 ± 3 kJ/mol  ([1,3] hydrogen shift)
→ [CH2-][S+]1CP(O)(OC)(OC)O1: activation energy 223 ± 3 kJ/mol   reaction energy +171 ± 3 kJ/mol
→ [CH2-][S+](O)CP(=O)(OC)OC: activation energy 224 ± 3 kJ/mol   reaction energy +129 ± 3 kJ/mol  ([1,3] hydrogen shift)
→ C=P(O)(OC)OC.C=S=O: activation energy 249 ± 3 kJ/mol   reaction energy +240 ± 3 kJ/mol
→ COP(O)(=CS(C)=O)OC: activation energy 250 ± 3 kJ/mol   reaction energy +144 ± 3 kJ/mol  ([1,3] hydrogen shift)
Reactions of C/C=C\C(CO)=C(\C)Cl
→ C=C/C=C(/CO)C(C)Cl: activation energy 171 ± 3 kJ/mol   reaction energy -4 ± 3 kJ/mol  ([1,5] hydrogen shift)
→ C=O.CCC=C=C(C)Cl: activation energy 235 ± 3 kJ/mol   reaction energy +130 ± 3 kJ/mol  (loss of formaldehyde)
→ C=C(Cl)C(=C)/C=C\C.O: activation energy 279 ± 3 kJ/mol   reaction energy +39 ± 3 kJ/mol  (loss of water)
→ C/C(Cl)=C1\COC(C)C1: activation energy 287 ± 3 kJ/mol   reaction energy -60 ± 3 kJ/mol
→ CCC1OC/C1=C(\C)Cl: activation energy 295 ± 3 kJ/mol   reaction energy +29 ± 3 kJ/mol
→ C/C=C\[C@@]1([C@H](C)Cl)CO1: activation energy 295 ± 3 kJ/mol   reaction energy +40 ± 3 kJ/mol
→ C/C=C\C=C(\C)Cl.C=O: activation energy 347 ± 3 kJ/mol   reaction energy +59 ± 3 kJ/mol  (loss of formaldehyde)
→ C=C(Cl)/C(=C/CC)CO: activation energy 376 ± 3 kJ/mol   reaction energy +4 ± 3 kJ/mol  ([1,5] hydrogen shift)
Reactions of CC[C@@H](C)C(=S)[C@H](O)CF
→ CCC(C)/C(S)=C(\O)CF: activation energy 239 ± 3 kJ/mol   reaction energy +5 ± 3 kJ/mol  ([1,3] hydrogen shift)
→ C=C(O)C(=S)C(C)CC.F: activation energy 261 ± 3 kJ/mol   reaction energy +14 ± 3 kJ/mol  (loss of hydrogen fluoride)
→ CCC(C)C(=S)/C=C/F.O: activation energy 313 ± 3 kJ/mol   reaction energy +53 ± 3 kJ/mol  (loss of water)
→ CCCC.O=CCF.[C-]#[S+]: activation energy 396 ± 3 kJ/mol   reaction energy +253 ± 3 kJ/mol
→ CCC(C)C=S.O=CCF: activation energy 409 ± 3 kJ/mol   reaction energy +94 ± 3 kJ/mol
Reactions of COP(=O)(COc1ccccc1)OC
→ COP(=O)(CC1C=CC=CC1=O)OC: activation energy 273 ± 10 kJ/mol   reaction energy +13 ± 4 kJ/mol  (shift of a group)
Reactions of N[C@@]1(O)CCS[C@H]1C(=S)S
→ NC(=O)CCSC=C(S)S: activation energy 83 ± 3 kJ/mol   reaction energy +5 ± 3 kJ/mol
→ N.O=C1CCSC1C(=S)S: activation energy 180 ± 3 kJ/mol   reaction energy +49 ± 3 kJ/mol  (loss of ammonia)
→ N=C1CCSC1C(=S)S.O: activation energy 249 ± 3 kJ/mol   reaction energy +61 ± 3 kJ/mol  (loss of water)
Reactions of C/C=C(/S)C(N=S)SC
→ C/C=C(S)\C=N\S.C=S: activation energy 102 ± 9 kJ/mol   reaction energy +34 ± 9 kJ/mol
→ C=C[C@@]1(S)[C@H](SC)N1S: activation energy 114 ± 9 kJ/mol   reaction energy +14 ± 9 kJ/mol
→ C/C=C1/SSNC1SC: activation energy 117 ± 9 kJ/mol   reaction energy -136 ± 9 kJ/mol
→ CS[C@@H]1C(=S)[C@@H](C)N1S: activation energy 121 ± 9 kJ/mol   reaction energy -40 ± 9 kJ/mol
→ C=S.CC/C(S)=C/N=S: activation energy 156 ± 9 kJ/mol   reaction energy +66 ± 9 kJ/mol
Reactions of CC1NP(Cl)C(=C=S)O1
→ CC1N=PC(=C=S)O1.Cl: activation energy 155 ± 3 kJ/mol   reaction energy +139 ± 3 kJ/mol  (loss of hydrogen chloride)
→ C=CNP(Cl)C(O)=C=S: activation energy 200 ± 3 kJ/mol   reaction energy +53 ± 3 kJ/mol
→ C=CNP(Cl)C(=O)C=S: activation energy 208 ± 3 kJ/mol   reaction energy +2 ± 3 kJ/mol
→ CC(/N=P\Cl)OC=C=S: activation energy 285 ± 4 kJ/mol   reaction energy +96 ± 3 kJ/mol
→ C=COC(=C=S)P(N)Cl: activation energy 319 ± 3 kJ/mol   reaction energy +74 ± 3 kJ/mol
→ C.S=C=C1OC=NP1Cl: activation energy 385 ± 3 kJ/mol   reaction energy +53 ± 3 kJ/mol  (loss of methane)
Reactions of C/N=C(\N=O)[C@@H]1C[C@@H]1C
→ C=N/C(=N\O)[C@@H]1C[C@@H]1C: activation energy 98 ± 9 kJ/mol   reaction energy -64 ± 9 kJ/mol  ([1,5] hydrogen shift)
→ C=N/C(=[NH+]/[O-])[C@@H]1C[C@@H]1C: activation energy 133 ± 9 kJ/mol   reaction energy -40 ± 9 kJ/mol  ([1,4] hydrogen shift)
→ C=CC/C=C(/N=O)NC: activation energy 140 ± 9 kJ/mol   reaction energy -25 ± 9 kJ/mol
→ C[C@H]1C[C@H]1C1=NOCN1: activation energy 266 ± 9 kJ/mol   reaction energy -117 ± 9 kJ/mol
→ C=N/C(=C\C(C)C)N=O: activation energy 296 ± 9 kJ/mol   reaction energy -37 ± 9 kJ/mol
→ CN/C(N=O)=C1/CC1C: activation energy 297 ± 9 kJ/mol   reaction energy +27 ± 9 kJ/mol  ([1,3] hydrogen shift)